Easiest reactions found, calculated (gas phase, no zero-point energy; products apart; closed-shell steps only)

reaction, barrier, reaction energy (kcal/mol)
C#CC(=O)/C=C/CO -> C#CC(=O)CCC=O | 54.7 ± 0.3 | -11.2 ± 0.3
C#CC(=O)/C=C/CO -> C#CC(=O)C=C=C.O | 77.8 ± 0.3 | 22.3 ± 0.3
C#CC(=O)/C=C/CO -> C#CC(=O)C=C.C=O | 95.5 ± 0.3 | 20.2 ± 0.3
C#CC(=O)/C=C/CO -> C=C=C1O/C1=C/CO | 98.4 ± 0.4 | 41.2 ± 0.3
CC(=O)CC(=O)/C=C/C(O)S(C)(=O)=O -> C=C1CC(=O)[C@@H](C[C@H](O)S(C)(=O)=O)O1 | 56.4 ± 1.0 | 0.1 ± 1.0
CC(=O)CC(=O)/C=C/C(O)S(C)(=O)=O -> C=S(=O)(O)C(O)/C=C/C(=O)CC(C)=O | 64.0 ± 1.0 | 47.4 ± 1.0
NCC(O)/C=C/C(=O)c1ccccc1 -> O=C(c1ccccc1)[C@@H]1C[C@@H](O)CN1 | 102.3 ± 1.0 | -7.5 ± 1.0
O=C/C=C/C(O)c1cccs1 -> O[C@@H]1[C@@H]2C=CO[C@H]3C=CS[C@@]312 | 55.8 ± 0.8 | 24.4 ± 0.8
O=C/C=C/C(O)c1cccs1 -> O=CC/C=C(/O)c1cccs1 | 77.6 ± 0.8 | -4.0 ± 0.8
O=C/C=C/C(O)c1cccs1 -> O=C/C=C/C=O.c1ccsc1 | 78.4 ± 0.8 | 13.4 ± 0.8
O=C/C=C/C(O)c1cccs1 -> O=C/C=C/C(O)=C1\C=CCS1 | 87.3 ± 0.8 | 3.6 ± 0.8
O=C/C=C/C(O)c1cccs1 -> C=CC=O.O=Cc1cccs1 | 87.9 ± 0.8 | 10.5 ± 0.8
COC(=O)/C=C/CO -> CO/C(O)=C/C1CO1 | 59.1 ± 0.3 | 34.1 ± 0.3
COC(=O)/C=C/CO -> COC(=O)CC1CO1 | 68.2 ± 0.3 | 12.1 ± 0.3
COC(=O)/C=C/CO -> C=O.O=C=CCCO | 70.8 ± 0.3 | 35.6 ± 0.3
COC(=O)/C=C/CO -> C=CC(O)C(=O)OC | 71.6 ± 0.5 | 0.4 ± 0.3
COC(=O)/C=C/CO -> CO/C(O)=C/C=C/O | 74.0 ± 0.3 | 22.6 ± 0.3
COC(=O)/C=C/CO -> C=CC(=O)OC.C=O | 77.2 ± 2.0 | 20.4 ± 0.3
COC(=O)/C=C/CO -> C=C=CC(=O)OC.O | 80.6 ± 0.3 | 23.5 ± 0.3
COC(=O)/C=C/CO -> CO.O=C=C=CCO | 85.2 ± 0.3 | 55.0 ± 0.3
COC(=O)/C=C/CO -> C=O.O=C/C=C/CO | 85.9 ± 0.3 | 34.3 ± 0.3
CCC(O)/C=C/C(=O)C(F)(F)F -> CC[C@@H]1O[C@@H]1/C=C(\O)C(F)(F)F | 50.7 ± 0.8 | 12.6 ± 0.8
CCC(O)/C=C/C(=O)C(F)(F)F -> C[C@@H]1[C@@H](O)[C@@H]1/C=C(\O)C(F)(F)F | 54.9 ± 0.8 | 14.4 ± 0.8
CCC(O)/C=C/C(=O)C(F)(F)F -> CC[C@@H]1O[C@@H]1CC(=O)C(F)(F)F | 64.8 ± 0.8 | 13.1 ± 0.8
CCC(O)/C=C/C(=O)C(F)(F)F -> CCC=C=CC(=O)C(F)(F)F.O | 77.7 ± 0.8 | 23.3 ± 0.8
CCC(O)/C=C/C(=O)C(F)(F)F -> CCC(O)C=C=C(O)C(F)(F)F | 79.6 ± 0.8 | 23.4 ± 0.8
CC#CC(O)/C=C\C(=O)c1ccc(F)cc1 -> CC#CC1(O)CC=C(c2ccc(F)cc2)O1 | 54.0 ± 1.1 | -7.8 ± 1.1
O=C(/C=C\C(O)c1ccccc1)CO -> C=CC(O)c1ccccc1.C=O.[C-]#[O+] | 69.3 ± 0.6 | 28.7 ± 0.6